Calculated reactions (gas phase, electronic energies; reactants and products apart; from a machine-learned potential)

FC(F)(F)OC[C:1]#[N:2].[ClH:3]>>FC(F)(F)OC[C:1](=[NH:2])[Cl:3]
broken Cl3–H4; formed C1–Cl3, N2–H4
activation energy 39 ± 1 kcal/mol, ΔE -7 ± 1 kcal/mol

N#C[CH2:1][O:2]C(F)(F)F.[ClH:3]>>FC(F)(F)[OH:2].N#C[CH2:1][Cl:3]
broken C1–O2, Cl3–H4; formed C1–Cl3, O2–H4
activation energy 65 ± 1 kcal/mol, ΔE -5 ± 1 kcal/mol

N#CC[O:1][C:2](F)(F)F.[ClH:3]>>F[C:2](F)(F)[Cl:3].N#CC[OH:1]
broken O1–C2, Cl3–H4; formed O1–H4, C2–Cl3
activation energy 81 ± 1 kcal/mol, ΔE +10 ± 1 kcal/mol

FC(F)C[C:1]#[N:2].[ClH:3]>>FC(F)C[C:1](=[NH:2])[Cl:3]
broken Cl3–H4; formed C1–Cl3, N2–H4
activation energy 36 ± 1 kcal/mol, ΔE -5 ± 1 kcal/mol

N#CC[CH:1](F)[F:2].[ClH:3]>>N#CC[CH:1](F)[Cl:3].[FH:2]
broken C1–F2, Cl3–H4; formed C1–Cl3, F2–H4
activation energy 57 ± 1 kcal/mol, ΔE +2 ± 1 kcal/mol

[ClH:3].c1ccc(CC[C:1]#[N:2])cc1>>c1ccc(CC[C:1](=[NH:2])[Cl:3])cc1
broken Cl3–H4; formed C1–Cl3, N2–H4
activation energy 38 ± 1 kcal/mol, ΔE -4 ± 1 kcal/mol

N#CCCc1ccc[cH:1][cH:2]1.[ClH:3]>>N#CCCC1=CC=C[CH2:1][CH:2]1[Cl:3]
broken Cl3–H4; formed C1–H4, C2–Cl3
activation energy 47 ± 1 kcal/mol, ΔE +15 ± 1 kcal/mol

N#CCC[c:1]1cccc[cH:2]1.[ClH:3]>>N#CCC[C@@H:1]1C=CC=C[C@H:2]1[Cl:3]
broken Cl3–H4; formed C1–H4, C2–Cl3
activation energy 52 ± 1 kcal/mol, ΔE +18 ± 1 kcal/mol

[ClH:3].c1ccc(CC[C:1]#[N:2])cc1>>c1ccc(CC/[CH:1]=[N:2]/[Cl:3])cc1
broken Cl3–H4; formed C1–H4, N2–Cl3
activation energy 76 ± 2 kcal/mol, ΔE +23 ± 1 kcal/mol

NCC[C:1]#[N:2].[ClH:3]>>NCC[C:1](=[NH:2])[Cl:3]
broken Cl3–H4; formed C1–Cl3, N2–H4
activation energy 37 ± 1 kcal/mol, ΔE -2 ± 1 kcal/mol

C#CC[C:1]#[N:2].[ClH:3]>>C#CC[C:1](=[NH:2])[Cl:3]
broken Cl3–H4; formed C1–Cl3, N2–H4
activation energy 38 ± 1 kcal/mol, ΔE -6 ± 1 kcal/mol

N#CC[C:1]#[CH:2].[ClH:3]>>N#CC[C:1](=[CH2:2])[Cl:3]
broken Cl3–H4; formed C1–Cl3, C2–H4
activation energy 44 ± 1 kcal/mol, ΔE -34 ± 1 kcal/mol

N#CC[C:1]#[CH:2].[ClH:3]>>N#CC/[CH:1]=[CH:2]/[Cl:3]
broken Cl3–H4; formed C1–H4, C2–Cl3
activation energy 50 ± 1 kcal/mol, ΔE -32 ± 1 kcal/mol

C([C:1]#[N:2])[C:3]#[CH:4].[ClH:5]>>C1[C:1](=[NH:2])/[C:3]1=[CH:4]\[Cl:5]
broken Cl5–H6; formed C1–C3, N2–H6, C4–Cl5
activation energy 55 ± 1 kcal/mol, ΔE +14 ± 1 kcal/mol

C([C:1]#[N:2])[C:3]#[CH:4].[ClH:5]>>C1/[C:1](=[N:2]/[Cl:5])[C:3]1=[CH2:4]
broken Cl5–H6; formed C1–C3, N2–Cl5, C4–H6
activation energy 72 ± 1 kcal/mol, ΔE +34 ± 1 kcal/mol

C([CH3:1])#[N:2].[CH:3]#[N:4]>>C(=[CH2:1])=[N:2][CH:3]=[NH:4]
broken C1–H5; formed N2–C3, H5–N4
activation energy 47 ± 1 kcal/mol, ΔE +20 ± 1 kcal/mol

C([CH3:1])#[N:2].[CH:3]#[N:4]>>C(=[CH2:1])=[N:2][N:4]=[CH2:3]
broken C1–H5; formed N2–N4, H5–C3
activation energy 67 ± 1 kcal/mol, ΔE +45 ± 1 kcal/mol

CC(C)[CH2:1]C#[N:2].[CH:3]#[N:4]>>CC(C)[CH:1]=C=[N:2][CH:3]=[NH:4]
broken C1–H5; formed N2–C3, H5–N4
activation energy 46 ± 1 kcal/mol, ΔE +20 ± 1 kcal/mol

CC(C)C[C:1]#[N:2].[CH:3]#[N:4]>>CC(C)C[C:1](=[NH:2])[N+:4]#[C-:3]
broken C3–H5; formed C1–N4, N2–H5
activation energy 59 ± 1 kcal/mol, ΔE +10 ± 1 kcal/mol

CC(C)[CH2:1]C#[N:2].[CH:3]#[N:4]>>CC(C)[CH:1]=C=[N:2][N:4]=[CH2:3]
broken C1–H5; formed N2–N4, H5–C3
activation energy 64 ± 1 kcal/mol, ΔE +44 ± 1 kcal/mol

C[CH:1](C)CC#N.[CH:2]#[N:3]>>C[C:1](C)(CC#N)[CH:2]=[NH:3]
broken C1–H4; formed C1–C2, H4–N3
activation energy 93 ± 1 kcal/mol, ΔE -11 ± 1 kcal/mol

COc1ccc([CH2:1]C#[N:2])cc1.[CH:3]#[N:4]>>COc1ccc([CH:1]=C=[N:2][CH:3]=[NH:4])cc1
broken C1–H5; formed N2–C3, H5–N4
activation energy 45 ± 1 kcal/mol, ΔE +15 ± 1 kcal/mol

Cc1c[cH:1]c(CC#N)c[cH:2]1.[CH:3]#[N:4]>>CC1=C[C@@H:1]2C(CC#N)=C[C@H:2]1[CH:3]=[N:4]2
formed C1–N4, C2–C3
activation energy 43 ± 1 kcal/mol, ΔE +20 ± 1 kcal/mol

C[c:2]1cc[c:1](CC#N)cc1.N#[CH:3]>>C[C@@:2]1([C:3]#N)C=C[C@@H:1](CC#N)C=C1
broken C3–H4; formed C1–H4, C2–C3
activation energy 55 ± 1 kcal/mol, ΔE +7 ± 1 kcal/mol

C[c:2]1cc[c:1](CC#N)cc1.N#[CH:3]>>C[C@@H:2]1C=C[C@@:1](CC#N)([C:3]#N)C=C1
broken C3–H4; formed C1–C3, C2–H4
activation energy 55 ± 1 kcal/mol, ΔE +9 ± 1 kcal/mol

Cc1[cH:1]cc(CC#N)c[cH:2]1.[CH:3]#[N:4]>>CC1=[C:1]=CC(CC#N)=C[CH:2]1[CH:3]=[NH:4]
broken C1–H5; formed C2–C3, H5–N4
activation energy 100 ± 1 kcal/mol, ΔE +66 ± 1 kcal/mol

C[C:2]#C[CH2:1]C#N.[CH:3]#[N:4]>>C[C:2](=C=[CH:1]C#N)[CH:3]=[NH:4]
broken C1–H5; formed C2–C3, H5–N4
activation energy 33 ± 1 kcal/mol, ΔE -14 ± 1 kcal/mol

N#CC[C:1]#C[CH3:2].[CH:3]#[N:4]>>N#CC[C:1](=C=[CH2:2])[CH:3]=[NH:4]
broken C2–H5; formed C1–C3, H5–N4
activation energy 34 ± 1 kcal/mol, ΔE -10 ± 1 kcal/mol

N#CC[C:1]#C[CH3:2].[CH:3]#[N:4]>>N#CC[C:1](=C=[CH2:2])[N:4]=[CH2:3]
broken C2–H5; formed C1–N4, H5–C3
activation energy 42 ± 1 kcal/mol, ΔE -2 ± 1 kcal/mol

C[C:2]#C[CH2:1]C#N.[CH:3]#[N:4]>>C[C:2](=C=[CH:1]C#N)[N:4]=[CH2:3]
broken C1–H5; formed C2–N4, H5–C3
activation energy 42 ± 1 kcal/mol, ΔE -4 ± 1 kcal/mol

CC#CC[C:1]#[N:2].[CH:3]#[N:4]>>CC#CC[C:1](=[NH:2])[N+:4]#[C-:3]
broken C3–H5; formed C1–N4, N2–H5
activation energy 60 ± 1 kcal/mol, ΔE +7 ± 1 kcal/mol

C[C:2]#[C:1]CC#N.[CH:3]#[N:4]>>C[C:2]1=[C:1](CC#N)[CH:3]=[N:4]1
formed C1–C3, C2–N4
activation energy 72 ± 1 kcal/mol, ΔE +17 ± 1 kcal/mol

N#CCc1c[cH:2]nc[cH:1]1.[CH:3]#[N:4]>>N#CCC1=C[C@@H:2]2N=C[C@H:1]1[CH:3]=[N:4]2
formed C1–C3, C2–N4
activation energy 39 ± 1 kcal/mol, ΔE +15 ± 1 kcal/mol

N#CCc1c[cH:1]nc[cH:2]1.[CH:3]#[N:4]>>N#CCC1=C[C@@H:1]2N=C[C@H:2]1[N:4]=[CH:3]2
formed C1–C3, C2–N4
activation energy 41 ± 1 kcal/mol, ΔE +15 ± 1 kcal/mol

C([CH2:1]c1ccncc1)#[N:2].[CH:3]#[N:4]>>C(=[CH:1]c1ccncc1)=[N:2][CH:3]=[NH:4]
broken C1–H5; formed N2–C3, H5–N4
activation energy 42 ± 1 kcal/mol, ΔE +15 ± 1 kcal/mol

N#C[CH2:1]c1ccnc[cH:2]1.[CH:3]#[N:4]>>N#C/[CH:1]=C1\C=CN=C[CH:2]1[CH:3]=[NH:4]
broken C1–H5; formed C2–C3, H5–N4
activation energy 45 ± 1 kcal/mol, ΔE +18 ± 1 kcal/mol

N#CCc1c[cH:1]nc[cH:2]1.N#[CH:3]>>N#CCC1=C[CH:1]([C:3]#N)N=C[CH2:2]1
broken C3–H4; formed C1–C3, C2–H4
activation energy 52 ± 1 kcal/mol, ΔE +7 ± 1 kcal/mol

N#CCc1c[cH:2]nc[cH:1]1.N#[CH:3]>>N#CCC1=C[CH2:2]N=C[CH:1]1[C:3]#N
broken C3–H4; formed C1–C3, C2–H4
activation energy 52 ± 1 kcal/mol, ΔE +6 ± 1 kcal/mol

O[CH2:1]C#[N:2].[CH:3]#[N:4]>>O[CH:1]=C=[N:2][CH:3]=[NH:4]
broken C1–H5; formed N2–C3, H5–N4
activation energy 46 ± 1 kcal/mol, ΔE +21 ± 1 kcal/mol

N#CC[OH:1].[CH:2]#[N:3]>>N#CC[O:1][CH:2]=[NH:3]
broken O1–H4; formed O1–C2, H4–N3
activation energy 54 ± 1 kcal/mol, ΔE -13 ± 1 kcal/mol

O[CH2:1]C#[N:2].[CH:3]#[N:4]>>O[CH:1]=C=[N:2][N:4]=[CH2:3]
broken C1–H5; formed N2–N4, H5–C3
activation energy 60 ± 1 kcal/mol, ΔE +43 ± 1 kcal/mol